Loss of formaldehyde, calculated reaction energy and barrier (gas phase, no zero-point energy; products apart; closed-shell steps only; ±3 kJ/mol)

reaction energy, barrier in kJ/mol
C=C=C(C=S)N(C)OC | C=C/C(C=S)=N\C.C=O | -150 | 124
COC(C)(N)C1=CN1O | C/C(N)=C1\CN1O.C=O | -23 | 166
O=[N+]([O-])OCCl | C=O.O=NOCl | 118 | 206
COC1CNN(C)C=C1F | C=O.CN1CC(F)=CCN1 | 59 | 224
CC(=O)OCC(C#N)CO | C=O.CC(=O)OCC=C=N | 185 | 226
C[C@H]1CC[C@]2(N)OCN12 | C=O.CC1CCC(=N)N1 | 4 | 232
C#CCC(C#N)CCCO | C#CCC(C#N)CC.C=O | 75 | 396
CC(=O)CC(C#N)CCCO | C=O.CCC(C#N)CC(C)=O | 74 | 401
N#CCCC(C#N)CO | C=O.N#CCCCC#N | 82 | 407
N#CCC(C#N)CO | C=O.N#CCCC#N | 84 | 410